Isomers, calculated energies in kcal/mol (electronic energies, gas phase; best shapes found; ±0.5 kcal/mol)

| isomer | energy |
|---|---|
| COC(Cl)CCBr | 0.0 |
| CO[C@H](Cl)[C@@H](C)Br | 0.7 |
| COCC(C)(Cl)Br | 6.7 |
| CO[C@@H](C)[C@H](Cl)Br | 7.9 |